Calculated barriers (electronic energies, gas phase; closed-shell steps only; from a machine-learned potential, ±0.6 kcal/mol)

Reactant: CCCC(CO)SC=O
Product: CCC[C@H]1CO[C@@H](O)S1
Barrier: 45.9 kcal/mol

Reactant: CCCC(CO)SC=O
Product: CCCC(S)COC=O
Barrier: 49.9 kcal/mol

Reactant: CCCC(CO)SC=O
Product: CC/C=C/CO.OC=S
Barrier: 54.2 kcal/mol

Reactant: CCCC(CO)SC=O
Product: CCC/C=C/O.OC=S
Barrier: 55.6 kcal/mol

Reactant: CCCC(CO)SC=O
Product: CCC/C=C\O.OC=S
Barrier: 58.1 kcal/mol

Reactant: CCCC(CO)SC=O
Product: C=C(CCC)SC=O.O
Barrier: 69.8 kcal/mol

Reactant: CCCC(CO)SC=O
Product: C=O.CCCCSC=O
Barrier: 99.0 kcal/mol

Reactant: Nc1nnco1
Product: N=c1[nH]nco1
Barrier: 62.6 kcal/mol

Reactant: Nc1nnco1
Product: N=C=N/N=C\O
Barrier: 65.3 kcal/mol

Reactant: Nc1nnco1
Product: Nc1n[nH+][c-]o1
Barrier: 68.0 kcal/mol

Reactant: C#C/C(OC)=C(\C)NCO
Product: C#C/C(OC)=C(\C)N.C=O
Barrier: 46.6 kcal/mol

Reactant: C#C/C(OC)=C(\C)NCO
Product: C=C=C=C(C)NCO.C=O
Barrier: 55.0 kcal/mol

Reactant: C#C/C(OC)=C(\C)NCO
Product: C#C/C(OC)=C(\C)N=C.O
Barrier: 58.4 kcal/mol